Computed reactions and their energies (electronic energies, gas phase; reactants and products apart; closed-shell steps only; from a machine-learned potential)

From C#CCSC(CO)PC

| product | reaction energy (kcal/mol) | kind |
|---|---|---|
| C=C=C.CPC(=S)CO | 15.1 ± 0.6 |  |
| CP1C=CCSC1CO | -39.5 ± 0.6 |  |
| C#CCSC(=C)PC.O | 10.8 ± 0.6 | loss of water |
| CPC1COC[C-]2C[S+]21 | 29.2 ± 0.6 |  |
| CPC1COC=CCS1 | -23.4 ± 0.6 |  |
| C#CCSCPC.C=O | 19.8 ± 0.6 | loss of formaldehyde |

---

From CC(CO)C[SiH2]N

| product | reaction energy (kcal/mol) | kind |
|---|---|---|
| CC(C)CO[SiH2]N | -26.2 ± 0.5 |  |
| CC([CH-][SiH2][NH3+])CO | 51.4 ± 0.5 | [1,3] hydrogen shift |
| C=C(C)C[SiH2]N.O | 10.7 ± 0.5 | loss of water |
| CC(C)C[SiH](N)O | -45.4 ± 0.5 |  |
| CC1CC1.N[SiH2]O | -5.8 ± 0.5 |  |
| CC(C)CO.N=[SiH2] | 53.4 ± 0.5 |  |
| C=O.CCC[SiH2]N | 22.4 ± 0.5 | loss of formaldehyde |

---

From NC1=NC(C(=O)Br)CC1

| product | reaction energy (kcal/mol) | kind |
|---|---|---|
| NC1=NC(Br)CC1.[C-]#[O+] | 7.9 ± 0.6 | loss of carbon monoxide |
| Br.NC1=NC(=C=O)CC1 | 34.5 ± 0.7 | loss of hydrogen bromide |
| N=C1CCC(C(=O)Br)N1 | 3.4 ± 0.6 | [1,3] hydrogen shift |
| N=C1CC[C@H]2N1[C@]2(O)Br | 39.2 ± 0.6 |  |
| NC1=CC[C@H]2N1[C@]2(O)Br | 43.0 ± 0.6 |  |
| NC1=N/C(=C(/O)Br)CC1 | 15.5 ± 0.6 | [1,3] hydrogen shift |
| CCC(N=C=N)C(=O)Br | 20.1 ± 0.6 |  |

---

From BrOC1=NCC1.CCCC1C=N1

| product | reaction energy (kcal/mol) | kind |
|---|---|---|
| CCC[C@H]1N[C@H]1[C@@]1(OBr)CC=N1 | -26.1 ± 0.8 | addition |

---

From O=C1OC(F)NSN1O

| product | reaction energy (kcal/mol) | kind |
|---|---|---|
| O=C(O)N(O)S/N=C/F | 1.3 ± 0.6 |  |
| O=C(O)N(O)S/N=C\F | -1.8 ± 0.6 |  |
| O=C=[N+]([O-])SNC(O)F | 36.8 ± 0.7 |  |
| O=C(NO)OC(F)N=S | 19.6 ± 2.1 |  |
| F.O=C1OC=NSN1O | 11.9 ± 0.6 | loss of hydrogen fluoride |
| O/N=C(\O)OC(F)N=S | 29.8 ± 2.1 |  |
| O=CNSN(O)C(=O)F | -12.8 ± 0.7 |  |
| O=NC(=O)OC(F)NS | 20.9 ± 2.1 |  |

---

From CCSC(C)(CO)SC=S

| product | reaction energy (kcal/mol) | kind |
|---|---|---|
| CCS/C(C)=C\O.S=CS | 15.5 ± 0.7 |  |
| CCSC(C)(S)COC=S | 1.3 ± 0.7 |  |
| C/C(=C\O)SC=S.CCS | 19.7 ± 0.7 |  |
| C=C(CO)SC=S.CCS | 26.4 ± 0.7 |  |
| CCC(C)(CO)SSC=S | -7.2 ± 0.7 |  |
| C=O.CCSC(C)SC=S | 19.9 ± 0.7 | loss of formaldehyde |

---

From CSCC#CCl.NC1(Br)C=CC1

| product | reaction energy (kcal/mol) | kind |
|---|---|---|
| CSC/C(=C\Cl)[C@H]1C=C[C@@]1(N)Br | -45.9 ± 0.8 | addition |

---

From C[C@H]1NP[C@@H]1C#N

| product | reaction energy (kcal/mol) | kind |
|---|---|---|
| C/C=C\C#N.N=P | 26.9 ± 0.5 | retro-[2+2] cycloaddition |
| C=CC(C#N)PN | -2.4 ± 0.5 |  |
| C=CNPC=C=N | 22.1 ± 0.5 |  |

---

From C=C/C(=C\NC)C(C)C

| product | reaction energy (kcal/mol) | kind |
|---|---|---|
| C/C=C(\C=N\C)C(C)C | -6.0 ± 0.6 | [1,5] hydrogen shift |
| CN/C=C1\CCCC1C | -14.3 ± 0.6 |  |

---

From O=C/C(O)=C\C1C=N1

| product | reaction energy (kcal/mol) | kind |
|---|---|---|
| OC1=COC=NC=C1 | -22.5 ± 0.6 | [1,5] shift of a group |
| N=CC=C=C(O)C=O | -9.8 ± 0.6 |  |
| N#CC/C=C(/O)C=O | -41.2 ± 0.6 |  |
| O/C=C(O)\C=C1C=N/1 | 22.3 ± 0.6 | [1,5] hydrogen shift |
| N=C/C=C/C(=O)C=O | -27.2 ± 0.6 |  |
| N=C/C=C/C(O)=C=O | -13.7 ± 0.6 |  |
| O=C=C(O)[C@@H]1[C@H]2N[C@H]21 | 33.8 ± 0.6 |  |

---

From CC[C@](C)(F)[C@H]1NC1=O

| product | reaction energy (kcal/mol) | kind |
|---|---|---|
| CCC(C)(F)C=N.[C-]#[O+] | -14.9 ± 0.6 | retro-[2+1] cycloaddition |
| C/C=C(\C)C1NC1=O.F | 15.7 ± 0.6 | loss of hydrogen fluoride |
| C=C(CC)C1NC1=O.F | 17.3 ± 0.6 | loss of hydrogen fluoride |
| CCC(C)(F)C(=O)C=N | -16.3 ± 0.6 |  |
| CC/C(C)=C1/NC1=O.F | 21.7 ± 0.6 | loss of hydrogen fluoride |
| CCC(C)(F)/C=N\C=O | -15.8 ± 0.6 |  |
| CC[C@](C)(F)[C@H]1N=C1O | 8.5 ± 0.6 | [1,3] hydrogen shift |

---

From C=CC1S/C1=N\C

| product | reaction energy (kcal/mol) | kind |
|---|---|---|
| C/N=C1/C=CCS1 | -29.8 ± 0.5 | [1,3] shift of a group |
| CN1CC=CC1=S | -34.8 ± 0.5 | [3,3] sigmatropic shift |
| C=CC(=S)/C=N\C | -0.8 ± 0.5 |  |